[R]CC(=O)OO with diazomethane ([3+2] cycloaddition): computed barriers against R (electronic energies, gas phase; relative to separate molecules; lowest routes found; ±0.7 kcal/mol)

R = methylthio: C=[N+]=[N-].CSCC(=O)OO → CSCC1(OO)N=NCO1

| R | barrier (kcal/mol) | reaction energy (kcal/mol) |
|---|---|---|
| H | 30 | -10 |
| dimethylphosphino | 30 | -8 |
| aminomethyl | 31 | -9 |
| methylsulfonyl | 27 | -12 |
| methylthio | 30 | -9 |